Calculated relative energies of isomers, kJ/mol (electronic energies, gas phase; best shapes found)

C=C1CCCC=C1N < C=C1CCCCC1=N < CC1=C(N)CC=CC1 < C=C1CCC(C)C1=N < C=C1CC[C@H]2C[C@@]12N < C=CCCC1CC1=N
0, 2 ± 2, 3 ± 2, 9 ± 2, 64 ± 2, 186 ± 2

C=C(C#CC(=S)S)C=O < O=CC1=C=C=C(S)SC1 < S=C(S)C1=C2CC2=CO1
0, 115 ± 3, 136 ± 3

CC(=O)C(C)CO < C/C(O)=C(/C)CO ≈ C=C(O)C(C)CO < C[C@H]1CO[C@]1(C)O
0, 51 ± 1, 51 ± 1, 58 ± 1

OCC(Cl)Cc1cccs1 < Cl[C@H]1CO[C@]2(CC=CS2)C1 < Cl[C@H]1CO[C@@]2(CC=CS2)C1 < Cl[C@H]1CO[C@H]2C=CS[C@@H]2C1 < OCC(Cl)CC=C=CC=S
0, 48 ± 3, 49 ± 3, 58 ± 3, 202 ± 3